Loss of ammonia, calculated (gas phase, electronic energies; products apart; closed-shell steps only; from a machine-learned potential, ±0.6 kcal/mol)

reaction energy in kcal/mol
CC(C)(Br)CC(N)(O)O>>CC(C)(Br)CC(=O)O.N  -3.7
CC[C@](N)(O)[C@H](C)N>>CCC(=O)C(C)N.N  7.1
C/C=C1\C[C@H](C)N[C@@]1(C)N>>C/C=C1\CC(C)N=C1C.N  2.9
NC1(P)CCN1>>N.PC1=NCC1  14.0
C=N[C@H](O)C[C@@H](P)CN>>C=NC(O)CC(=C)P.N  17.0
C[C@]1(N)CNS[C@H]1F>>C=C1CNSC1F.N  19.0